Calculated reaction energies (gas phase, electronic energies; products apart; closed-shell steps only; machine-learned potential, ±0.02 eV)

reaction, reaction energy (eV)
C=CC/C=N/CC=O >> C[C@H]1C[C@H]1/N=C\C=O  0.32
C=CC/C=N/CC=O >> C1[C@H]2CN3[C@@H]1C[C@H]3O2  -0.32
C=CC/C=N/CC=O >> C=C/C=C/NCC=O  -0.07
C=CC/C=N/CC=O >> C=CC/C=[NH+]/C=C\[O-]  0.52
C=CC/C=N/CC=O >> C=CC/C=N/C=C/O  0.16
C=CC/C=N/CC=O >> C#C.C=CNCC=O  1.71
C=CC/C=N/CC=O >> C1[C@H]2O[C@@H]3C[C@@H](C3)N12  1.02
CCCONCN >> C=NOCCC.N  0.27
CCCONCN >> CCCO.N=CN  -1.29
CCCONCN >> CCCOC(N)N  -1.72
CP(C)(=O)CCCCC(N)=O >> CP1(C)=CCCCC(N)(O)O1  2.21
CP(C)(=O)CCCCC(N)=O >> C=P(C)(O)CCCCC(N)=O  1.77
CP(C)(=O)CCCCC(N)=O >> CCCCP(C)(C)=O.N=C=O  0.85
CP(C)(=O)CCCCC(N)=O >> C.C=[P+]([O-])CCCCC(N)=O  2.02
CP(C)(=O)CCCCC(N)=O >> CCCCC(=O)NP(C)(C)=O  -0.29
C/N=C\S(C)=O >> [CH2-]/N=C\[S+](C)O  1.04
C/N=C\S(C)=O >> [CH2-][S+](O)/C=N\C  1.17